Easiest reactions found, calculated (gas phase, no zero-point energy; relative to separate molecules)

reaction, barrier, reaction energy (kcal/mol)
C#[N+][O-].C=COC(C)=O -> CC(=O)OC1CC=NO1 | 14.3 ± 0.7 | -50.5 ± 0.6
C#[N+][O-].C=COC(C)=O -> C=COC1(C)OC=NO1 | 25.0 ± 0.6 | -25.9 ± 0.6
C#[N+][O-].C=COC(C)=O -> C=NO/C=C\OC(C)=O | 48.1 ± 2.1 | -21.9 ± 0.6